Calculated reaction energies (electronic energies, gas phase; relative to separate molecules; products apart, ions in contact; closed-shell steps only; from a machine-learned potential)

**NC(=O)c1ccccn1.[N-]=[N+]=N**
* NC(=O)[C@@]12N=CC=C[C@@H]1NN=N2, ΔE 10.7 ± 0.8 kcal/mol  ([3+2] cycloaddition)
* NC(=O)C1=C[C@@H]2NN=N[C@@H]2C=N1, ΔE 9.7 ± 0.9 kcal/mol  ([3+2] cycloaddition)
* NC(=O)[C@@]12N=CC=C[C@@H]1N=NN2, ΔE 8.2 ± 0.9 kcal/mol  ([3+2] cycloaddition)
* [N-]=[N+]=NC1(C(N)=O)CC=CC=N1, ΔE 16.8 ± 0.8 kcal/mol  (addition)
* NC(=O)C1=CC=CC2N=NNN12, ΔE 33.6 ± 0.8 kcal/mol  ([3+2] cycloaddition)
* NC1(c2ccccn2)N=NNO1, ΔE 37.0 ± 0.8 kcal/mol  ([3+2] cycloaddition)


**CC/C=C(\O)C(C)NC**
* CCCC(=O)C(C)NC, ΔE -6.7 ± 0.6 kcal/mol  ([1,3] hydrogen shift)
* C.C/C=C\C(O)=C/NC, ΔE 25.9 ± 0.6 kcal/mol  (loss of methane)
* CC[C@@H]1CN[C@@H](C)[C@H]1O, ΔE -10.0 ± 0.6 kcal/mol
* CC/C(O)=C/C(C)NC, ΔE -1.5 ± 0.6 kcal/mol


**C[C@@H]1O[C@@]1(C)ON(N)OF**
* C[C@@H]1O[C@@]1(C)ON=N.OF, ΔE -19.2 ± 0.7 kcal/mol
* C=C(ON(N)OF)C(C)O, ΔE -2.0 ± 0.7 kcal/mol


**c1cc[nH]c1.c1ccncc1**
* C1=C[C@@H]2[C@H](N=C1)[C@H]1C=C[C@@H]2N1, ΔE 26.9 ± 0.8 kcal/mol  ([4+2] cycloaddition)
* C1=C[C@@H]2[C@H]3C=C[C@H](N=C3)[C@@H]2N1, ΔE 17.4 ± 0.8 kcal/mol  ([4+2] cycloaddition)
* C1=C[C@@H]2[C@H](N1)[C@@H]1C=C[C@H]2N=C1, ΔE 18.4 ± 0.8 kcal/mol  ([4+2] cycloaddition)
* C1=C[C@@H]2[C@H]3C=C[C@H](N3)N2C=C1, ΔE 34.5 ± 0.8 kcal/mol  ([4+2] cycloaddition)
* C1=C[C@@H]2[C@H](N1)C1C=CN2C=C1, ΔE 36.5 ± 0.8 kcal/mol  ([4+2] cycloaddition)
* C1=CC(c2cc[nH]c2)N=CC1, ΔE 9.6 ± 0.8 kcal/mol  (addition)
* C1=CC[C@@H]([C@H]2C=CN=C2)N=C1, ΔE 24.7 ± 0.8 kcal/mol  (addition)
* C1=CN=C[C@@H]([C@@H]2C=CN=C2)C1, ΔE 27.0 ± 0.8 kcal/mol  (addition)
* C1=C[C@@H]([C@@H]2C=CN=C2)CN=C1, ΔE 26.8 ± 0.8 kcal/mol  (addition)
* C1=CC=[N+]=C1.C1=CC[N-]C=C1, ΔE 72.7 ± 2.2 kcal/mol  (hydrogen transfer between molecules)